Reactions found by calculation (gas phase, electronic energies; products apart; from a machine-learned potential, ±0.5 kcal/mol)

O=[C:1]1[N:2]2CC[C:3]12Cl>>Cl[C:3]1=[N:2]CC1.[O+]#[C-:1]
broken C1–N2, C1–C3
ΔE = -22.9 kcal/mol; barrier 28.4 kcal/mol